Loss of ethanol, calculated (gas phase, no zero-point energy; products apart; closed-shell steps only)

barrier, reaction energy in kJ/mol
CCOSCCF | CCO.FCC=S | 234 ± 2 | 44 ± 2
C/C=C(\C)C(N)(CC)OCC | C/C=C(C)/C(N)=C\C.CCO | 258 ± 3 | 76 ± 3
C=C=C(O)OCC | C=C=C=O.CCO | 191 ± 1 | 60 ± 1
C/C=C(\C)C(N)(CC)OCC | C/C=C(\C)C(=N)CC.CCO | 207 ± 3 | 54 ± 3
CCOC(C)C(=S)NC | C=CC(=S)NC.CCO | 289 ± 3 | 85 ± 3